Reactions found by calculation (gas phase, electronic energies; reactants and products apart; closed-shell steps only; machine-learned potential)

reactant: C(=C/[CH3:3])/[CH2:1][F:2]
product: C(C=[CH2:3])=[CH2:1].[FH:2]
bonds: broken C1–F2, C3–H4; formed F2–H4
barrier: 256 ± 2 kJ/mol
reaction energy: 37 ± 2 kJ/mol

reactant: C/C=[CH:1]\[CH2:2][F:3]
product: CC=[C:1]=[CH2:2].[FH:3]
bonds: broken C1–H4, C2–F3; formed F3–H4
barrier: 312 ± 2 kJ/mol
reaction energy: 90 ± 2 kJ/mol


reactant: C/C(C#[CH:1])=[CH:2]\F.F[C:3]1=[C:4](Br)C1
product: CC1=C=[CH:1][C@:3]2(F)C[C@:4]2(Br)[C@H:2]1F
bonds: formed C1–C3, C2–C4
barrier: 77 ± 3 kJ/mol
reaction energy: -216 ± 3 kJ/mol

reactant: C/C(C#[CH:1])=[CH:2]\F.F[C:3]1=[C:4](Br)C1
product: CC1=C=[CH:1][C@:4]2(Br)C[C@:3]2(F)[C@H:2]1F
bonds: formed C1–C4, C2–C3
barrier: 84 ± 3 kJ/mol
reaction energy: -208 ± 3 kJ/mol


reactant: CCO[CH:1]1[O:2][C:3](=O)[O:4]1
product: CCO[CH:1]=[O:4].O=[C:3]=[O:2]
bonds: broken C1–O2, C3–O4
barrier: 80 ± 1 kJ/mol
reaction energy: -116 ± 1 kJ/mol

reactant: O=C1OC([O:3][CH2:2][CH3:1])O1
product: O=C1OC([OH:3])O1.[CH2:1]=[CH2:2]
bonds: broken C1–H4, C2–O3; formed O3–H4
barrier: 275 ± 1 kJ/mol
reaction energy: 67 ± 1 kJ/mol


reactant: ONC1=C[CH2:1][CH:2]1F
product: ON/C(C=[CH2:1])=[CH:2]\F
bonds: broken C1–C2
barrier: 136 ± 2 kJ/mol
reaction energy: -9 ± 2 kJ/mol

reactant: FC1C[CH:2]=C1N[OH:1]
product: FC1C[CH2:2]/C1=[NH+]\[O-:1]
bonds: broken O1–H3; formed C2–H3
barrier: 152 ± 2 kJ/mol
reaction energy: -5 ± 2 kJ/mol

reactant: O[NH:1]C1=[CH:2]CC1F
product: O/[N:1]=C1\C(F)C[CH2:2]1
bonds: broken N1–H3; formed C2–H3
barrier: 299 ± 2 kJ/mol
reaction energy: -49 ± 2 kJ/mol

reactant: F[CH:4]1CC=[C:3]1[NH:2][OH:1]
product: F[CH:4](CC=[C:3]=[NH:2])[OH:1]
bonds: broken O1–N2, C3–C4; formed O1–C4
barrier: 314 ± 9 kJ/mol
reaction energy: -190 ± 2 kJ/mol

reactant: ONC1=C[CH2:1][CH:2]1[F:3]
product: ONC1=C[CH:1]=[CH:2]1.[FH:3]
bonds: broken C1–H4, C2–F3; formed F3–H4
barrier: 352 ± 2 kJ/mol
reaction energy: 207 ± 2 kJ/mol